Calculated reactions, lowest barriers found (electronic energies, gas phase; products apart; ±3 kJ/mol)

reaction, reaction energy, barrier (kJ/mol)
C#CC(C)/C(Cl)=C\S >> C=C1[C@@H](C)[C@]1(Cl)C=S  10  139
C#CC(C)/C(Cl)=C\S >> C#C[C@@H](C)[C@H](Cl)C=S  -2  253
C#CC(C)/C(Cl)=C\S >> C.C#C/C=C(\Cl)C=S  59  266
CB(C)C(C(=O)S)=C(C)C >> CB(C)C(C(O)=S)=C(C)C  11  129
CB(C)C(C(=O)S)=C(C)C >> CC(C)C12C(=O)[S+]1[B-]2(C)C  8  208
CB(C)C(Br)/C=N/C=O >> CB(C)/C(Br)=C\NC=O  -41  220